Easiest reactions found, calculated (gas phase, no zero-point energy; reactants and products apart; closed-shell steps only)

# CCC([SiH3])OC#C/C=C\[SiH3]

| product | barrier (kcal/mol) | reaction energy (kcal/mol) | kind |
|---|---|---|---|
| C/C=C/[SiH3].O=C=C/C=C\[SiH3] | 30 ± 1 | -19 ± 1 |  |
| CCC1OC=C(/C=C\[SiH3])[SiH2]1 | 52 ± 1 | -50 ± 1 |  |
| CCC([SiH3])OC1=C=CC[SiH2]1 | 64 ± 1 | 0 ± 1 |  |

# C#C[C@@](C)(CF)[C@@H](C)CO

| product | barrier (kcal/mol) | reaction energy (kcal/mol) | kind |
|---|---|---|---|
| C=C1OC[C@H](C)[C@]1(C)CF | 55 ± 1 | -31 ± 1 |  |
| C[C@H]1COC=C[C@@]1(C)CF | 79 ± 1 | -31 ± 1 |  |
| C#CC(C)(CC)CF.C=O | 91 ± 1 | 17 ± 1 | loss of formaldehyde |

# CNO/C=C(/O)S

| product | barrier (kcal/mol) | reaction energy (kcal/mol) | kind |
|---|---|---|---|
| C=N.O=CC(O)S | 24 ± 1 | -29 ± 1 |  |
| CNS/C(O)=C\O | 26 ± 1 | -34 ± 1 |  |
| C[N-]OCC(O)=[SH+] | 64 ± 1 | 42 ± 2 | [1,3] hydrogen shift |

# C=CC1OC=C1Cl

| product | barrier (kcal/mol) | reaction energy (kcal/mol) | kind |
|---|---|---|---|
| C=C/C=C(\Cl)C=O | 21 ± 1 | -32 ± 1 | ring opening |
| C=C/C=C(/Cl)C=O | 26 ± 1 | -30 ± 1 | ring opening |
| C#CCl.C=CC=O | 58 ± 1 | 18 ± 1 | retro-[2+2] cycloaddition |

# COc1ccc(COS(=O)(=O)OC)cc1.P

| product | barrier (kcal/mol) | reaction energy (kcal/mol) | kind |
|---|---|---|---|
| COc1ccc(COS(=O)(O)(P)OC)cc1 | 65 ± 1 | 47 ± 1 | addition |

# CC(=O)C1=NCN1C

| product | barrier (kcal/mol) | reaction energy (kcal/mol) | kind |
|---|---|---|---|
| C=C([O-])C1=[N+](C)CN1 | 56 ± 1 | 27 ± 1 | [1,4] hydrogen shift |
| C=NC.CC(=O)C#N | 66 ± 2 | 4 ± 1 | retro-[2+2] cycloaddition |
| C=C(O)C1=NCN1C | 71 ± 1 | 7 ± 1 | [1,3] hydrogen shift |